Calculated reactions and barriers (gas phase, electronic energies; products apart)

reactant: COCCC[CH:1]([Br:2])[CH2:3]N
product: COCCC/[CH:1]=[CH:3]\N.[BrH:2]
bonds: broken C1-Br2, C3-H4; formed Br2-H4
barrier: 52 ± 1 kcal/mol
reaction energy: +18 ± 1 kcal/mol

reactant: COCCC[CH:1]([Br:2])[CH2:3]N
product: COCCC/[CH:1]=[CH:3]/N.[BrH:2]
bonds: broken C1-Br2, C3-H4; formed Br2-H4
barrier: 56 ± 1 kcal/mol
reaction energy: +18 ± 1 kcal/mol

reactant: COCCC[CH:1](Br)C[NH2:2]
product: COCCC[C-:1](Br)C[NH3+:2]
bonds: broken C1-H3; formed N2-H3
barrier: 66 ± 1 kcal/mol
reaction energy: +62 ± 1 kcal/mol

reactant: NCC(Br)CC[CH2:1][O:2][CH3:3]
product: NCC(Br)CC[CH:1]=[O:2].[CH4:3]
bonds: broken C1-H4, O2-C3; formed C3-H4
barrier: 91 ± 2 kcal/mol
reaction energy: -3 ± 1 kcal/mol

reactant: NCC(Br)[CH2:2][CH2:1][CH2:3][O:4][CH3:5]
product: NCC(Br)[CH:2]=[CH2:1].[CH2:3]=[O:4].[CH4:5]
bonds: broken C1-C3, C2-H6, O4-C5; formed C5-H6
barrier: 99 ± 1 kcal/mol
reaction energy: +30 ± 1 kcal/mol

reactant: COCCC[CH:1](Br)[CH2:2][NH2:3]
product: COCCC[CH2:1]Br.[CH2:2]=[NH:3]
bonds: broken C1-C2, N3-H4; formed C1-H4
barrier: 106 ± 1 kcal/mol
reaction energy: +23 ± 1 kcal/mol